[R]C=CC#N with ammonia (addition): computed barriers against R (electronic energies, gas phase; relative to separate molecules; lowest routes found; from a machine-learned potential)

R = cyclopropyl: N.N#C/C=C\C1CC1 → N=C=CC(N)C1CC1

barrier, reaction energy (kcal/mol)
R = trifluoromethyl, 41.1 ± 0.6, 3.4 ± 0.6
R = aminomethyl, 44.6 ± 0.5, 11.4 ± 0.5
R = H, 46.0 ± 0.3, 11.5 ± 0.3
R = isopropyl, 47.5 ± 0.6, 13.7 ± 0.6
R = cyclopropyl, 48.4 ± 0.6, 14.2 ± 0.6
R = 4-aminophenyl, 50.4 ± 0.8, 16.5 ± 0.8